Partners for CC#C/C=C/C(C)=O: lowest computed barriers found (electronic energies, gas phase; relative to separate molecules; machine-learned potential)

| partner | products | barrier (kcal/mol) | reaction energy (kcal/mol) |
|---|---|---|---|
| nitric acid | CC#C[C@H]1ON(O)O[C@@H]1C(C)=O | 32.4 ± 0.8 | -2.1 ± 0.9 |
| phenol | C/C=C(\C=C\C(C)=O)Oc1ccccc1 | 54.6 ± 0.6 | -26.6 ± 0.6 |
| pyrrole | CC#C[C@H]1[C@H](C(C)=O)[C@H]2C=C[C@@H]1N2 | 25.9 ± 0.9 | -1.5 ± 0.9 |
| hydroxyborane | CC#CC(BO)CC(C)=O | 18.3 ± 0.7 | -30.5 ± 0.7 |
| ethanol | CCOC(C)=C=CCC(C)=O | 51.6 ± 0.5 | -9.4 ± 0.5 |